Calculated reactions, lowest barriers found (electronic energies, gas phase; relative to separate molecules; products apart, ions in contact; from a machine-learned potential)

reactant: C/N=C\C(=O)O.C=C(C)OCC
product: C=NC(C(=O)O)C(C)(C)OCC
barrier: 139 ± 4 kJ/mol
reaction energy: -78 ± 4 kJ/mol

reactant: C/N=C\C(=O)O.C=C(C)OCC
product: C=C(COC(O)/C=N\C)OCC
barrier: 263 ± 4 kJ/mol
reaction energy: 59 ± 4 kJ/mol

reactant: CC(O)ONN
product: CC(O)O.N=N
barrier: 146 ± 2 kJ/mol
reaction energy: -46 ± 2 kJ/mol

reactant: CC(O)ONN
product: CC=O.NNO
barrier: 225 ± 2 kJ/mol
reaction energy: 65 ± 2 kJ/mol

reactant: CC(O)ONN
product: C=CO.NNO
barrier: 300 ± 2 kJ/mol
reaction energy: 104 ± 2 kJ/mol

reactant: CC/C=C(\F)C(=S)C=N
product: CCC1[NH+]=CC([S-])=C1F
barrier: 132 ± 3 kJ/mol
reaction energy: 21 ± 3 kJ/mol

reactant: C=C=C(N[SiH3])C(=O)OC
product: C=C/C([NH+]=[SiH2])=C(/[O-])OC
barrier: 133 ± 3 kJ/mol
reaction energy: 40 ± 9 kJ/mol

reactant: C=C=C(N[SiH3])C(=O)OC
product: C=C/C([NH+]=[SiH2])=C(\[O-])OC
barrier: 140 ± 3 kJ/mol
reaction energy: 46 ± 9 kJ/mol

reactant: C=C=C(N[SiH3])C(=O)OC
product: C#C/C(N[SiH3])=C(\O)OC
barrier: 243 ± 3 kJ/mol
reaction energy: 120 ± 3 kJ/mol

reactant: C=C=C(N[SiH3])C(=O)OC
product: C=C/C(=N/[SiH3])C(=O)OC
barrier: 247 ± 3 kJ/mol
reaction energy: -35 ± 3 kJ/mol

reactant: C=C=C(N[SiH3])C(=O)OC
product: C=C1/C(=N\[SiH3])C1(O)OC
barrier: 275 ± 3 kJ/mol
reaction energy: 215 ± 3 kJ/mol

reactant: C=C=C(N[SiH3])C(=O)OC
product: C#C/C(N[SiH3])=C(/O)OC
barrier: 372 ± 3 kJ/mol
reaction energy: 114 ± 3 kJ/mol

reactant: CC/C(Br)=C(/N)C(C)=O
product: C/C=C(Br)\C(N)=C(\C)O
barrier: 155 ± 3 kJ/mol
reaction energy: 49 ± 3 kJ/mol

reactant: CC/C(Br)=C(/N)C(C)=O
product: CC[C@]1(Br)C(=N)[C@@]1(C)O
barrier: 218 ± 3 kJ/mol
reaction energy: 153 ± 3 kJ/mol

reactant: CC/C(Br)=C(/N)C(C)=O
product: Br.CC=C=C(N)C(C)=O
barrier: 266 ± 3 kJ/mol
reaction energy: 125 ± 3 kJ/mol

reactant: CC/C(Br)=C(/N)C(C)=O
product: C=C(O)/C(N)=C(/Br)CC
barrier: 278 ± 3 kJ/mol
reaction energy: 48 ± 3 kJ/mol

reactant: CC/C(Br)=C(/N)C(C)=O
product: C.C/C=C(/Br)C(N)=C=O
barrier: 375 ± 3 kJ/mol
reaction energy: 152 ± 3 kJ/mol

reactant: N[C@H]([SiH3])[C@]1(Cl)CCO1
product: Cl.NC([SiH3])C1=CCO1
barrier: 151 ± 2 kJ/mol
reaction energy: 113 ± 2 kJ/mol

reactant: N[C@H]([SiH3])[C@]1(Cl)CCO1
product: N/C=C(\Cl)CCO[SiH3]
barrier: 168 ± 2 kJ/mol
reaction energy: -138 ± 2 kJ/mol

reactant: N[C@H]([SiH3])[C@]1(Cl)CCO1
product: C=C.NC([SiH3])C(=O)Cl
barrier: 249 ± 2 kJ/mol
reaction energy: 4 ± 2 kJ/mol

reactant: N[C@H]([SiH3])[C@]1(Cl)CCO1
product: C=C(Cl)C(N)[SiH3].C=O
barrier: 276 ± 9 kJ/mol
reaction energy: 73 ± 2 kJ/mol

reactant: N[C@H]([SiH3])[C@]1(Cl)CCO1
product: NC([SiH3])C1=CC[OH+]1.[Cl-]
barrier: 402 ± 2 kJ/mol
reaction energy: 288 ± 2 kJ/mol

reactant: CC(=N)/C(C)=C\N[SiH3]
product: C/C(N)=C(C)/C=N/[SiH3]
barrier: 35 ± 2 kJ/mol
reaction energy: 10 ± 2 kJ/mol

reactant: CC(=N)/C(C)=C\N[SiH3]
product: CC1=C(C)N[SiH2]NC1
barrier: 190 ± 3 kJ/mol
reaction energy: -97 ± 2 kJ/mol

reactant: C#CC#CC.FC1=CC(F)O1
product: CC1=C=C=C[C@H]2[C@@H](F)O[C@@]12F
barrier: 138 ± 3 kJ/mol
reaction energy: -98 ± 3 kJ/mol

reactant: C#CC#CC.FC1=CC(F)O1
product: CC1=C=C=C[C@H]2[C@H](F)O[C@@]12F
barrier: 140 ± 3 kJ/mol
reaction energy: -101 ± 3 kJ/mol

reactant: C#CC#CC.FC1=CC(F)O1
product: CC1=C=C=C[C@]2(F)O[C@@H](F)[C@H]12
barrier: 147 ± 3 kJ/mol
reaction energy: -100 ± 3 kJ/mol

reactant: C#CC#CC.FC1=CC(F)O1
product: C#CC(=C=C)[C@]1(F)C[C@@H](F)O1
barrier: 158 ± 3 kJ/mol
reaction energy: -144 ± 3 kJ/mol

reactant: C#CC#CC.FC1=CC(F)O1
product: C=C(C#CC)C1(F)C=C(F)O1
barrier: 212 ± 3 kJ/mol
reaction energy: -158 ± 3 kJ/mol